Calculated reactions (gas phase, electronic energies; relative to separate molecules; closed-shell steps only; machine-learned potential)

product, barrier (kcal/mol)

From C=NC(C)OC(C)=O
C/C=N/COC(C)=O	33.2 ± 0.6  ([3,3] sigmatropic shift)
C=CN=C.CC(=O)O	45.5 ± 0.6  (loss of acetic acid)
C=NC(C)=O.CC=O	50.6 ± 0.6  (loss of acetaldehyde)
C=NC(C)OC(=C)O	74.6 ± 0.6  ([1,3] hydrogen shift)

---

From C[C@H]1C(C#N)=C[C@H]1N
C/C=C(C#N)\C=C\N	25.3 ± 0.6  (ring opening)
C/C=C(C#N)/C=C\N	37.6 ± 0.6  (ring opening)
C=C(C#N)C(C)C=N	71.2 ± 2.1
C[C@H]1C(=C=N)[C@H]2N[C@@H]12	81.6 ± 0.6
CC1C(=C=N)C=C1N	95.2 ± 0.6  ([1,5] hydrogen shift)

---

From C/C=C(/C)[Si](C)(C)SCC
C/C=C(/C)[Si](C)(C)S.C=C	72.9 ± 0.7  (loss of ethylene)
C[C@H]1CCS[Si](C)(C)[C@H]1C	95.5 ± 0.7

---

From BC(=O)C(=C)Cl.COC1(F)CN1
B/C(O)=C(\Cl)CCOC1(F)CN1	49.9 ± 2.2  (addition)

---

From C/C(O)=C(\F)C#N
CC(=O)C(F)=C=N	46.4 ± 0.5  ([1,5] hydrogen shift)
CC(=O)C(F)C#N	60.2 ± 0.5  ([1,3] hydrogen shift)
C=C(O)C(F)=C=N	95.1 ± 0.5  ([1,5] hydrogen shift)
C.N#CC(F)=C=O	95.9 ± 0.5  (loss of methane)

---

From CC(=S)C1C=NNC1
C[C@]1(S)[C@H]2CN=N[C@H]21	39.7 ± 0.6
C/C([S-])=C1/C=N[NH2+]C1	50.7 ± 0.6  (hydrogen shift)
C=[NH+]/N=C\C=C(\C)[S-]	51.4 ± 0.6  (ring opening)
CC=S.c1cn[nH]c1	54.2 ± 0.6
CC(=S)C1[CH-][NH+]=NC1	58.2 ± 0.6  (hydrogen shift)
C=C(S)C1C=NNC1	60.1 ± 0.6  ([1,3] hydrogen shift)
CC(=S)C1[C]NNC1	76.6 ± 0.6  ([1,2] hydrogen shift)
CC(=S)/C(C)=C/N=N	80.1 ± 0.6

---

From POCCCS.S=N[C@H]1C[C@@H]1Cl
POCCCSSN[C@H]1C[C@@H]1Cl	23.9 ± 2.2  (addition)
ClC1CC1.POCCCSN=S	65.1 ± 2.2

---

From OC1(C(F)=S)CCC1
OC1=C(F)SCCC1	46.4 ± 2.1  ([1,3] shift of a group)
F.S=C1OC12CCC2	51.7 ± 0.6  (loss of hydrogen fluoride)
FC1(S)OC12CCC2	55.9 ± 0.6
FC(=S)C1=CCC1.O	77.0 ± 0.6  (loss of water)
CCCC(=O)C(F)=S	82.3 ± 0.6

---

From CC(C)(C#N)SCO
CC(C)=C=N.OC=S	53.5 ± 0.6
CC1(C)SCOC1=N	60.7 ± 0.6
CC1(C)N=C1SCO	77.0 ± 2.1
C=S.CC(C)(O)C#N	77.8 ± 2.1
CC(C)(C#N)SC=O.[H][H]	89.6 ± 0.6  (loss of hydrogen)

---

From C=C(O)OCC(C)SCC
C=C(C)SCC.CC(=O)O	40.3 ± 0.7  (loss of acetic acid)
C=C=O.CCSC(C)CO	46.1 ± 0.7  (loss of ketene)
C#CO.CCSC(C)CO	89.0 ± 0.7

---

From COO/C(C=O)=N/C=N
COOC1N=CNC1=O	22.8 ± 0.6
C=O.N=CNC(=O)C=O	25.1 ± 0.7  (loss of formaldehyde)

---

From O=C(O)C1C[CH+]CCC1
[OH+]=C1O[C@H]2CCC[C@@H]1C2	2.6 ± 0.4  (ring closure (ring of 5))
O=C(O)C1[CH+]CCCC1	7.2 ± 0.4  ([1,2] hydrogen shift)
[OH+]=C1O[C@H]2CCCC[C@@H]12	31.0 ± 0.4